Calculated reaction path (gas phase, no zero-point energy; machine-learned potential, ±0.6 kcal/mol)

CCC(C)=C=C(O)Br → Br.CCC(C)=C=C=O (loss of hydrogen bromide)

17
reactant, positions in Å
C -1.07 1.49 -0.88
C 0.41 1.26 -0.68
C 0.75 -0.03 0.04
C 2.21 -0.32 0.23
C -0.18 -0.84 0.47
C -1.10 -1.63 0.94
O -1.62 -2.71 0.30
Br -1.80 -1.37 2.70
H -1.24 2.43 -1.41
H -1.51 0.69 -1.47
H -1.60 1.54 0.07
H 0.94 1.25 -1.64
H 0.85 2.08 -0.10
H 2.71 -0.39 -0.74
H 2.69 0.49 0.78
H 2.36 -1.25 0.77
H -2.46 -2.93 0.70

17
transition state, 31.7 kcal/mol above the reactant
C -1.04 1.39 -0.68
C 0.45 1.21 -0.48
C 0.89 -0.17 -0.10
C 2.36 -0.44 -0.07
C 0.01 -1.12 0.22
C -1.00 -1.77 0.57
O -1.78 -2.75 0.72
Br -2.72 -0.54 2.24
H -1.26 2.43 -0.93
H -1.41 0.76 -1.49
H -1.60 1.12 0.22
H 1.02 1.50 -1.37
H 0.81 1.87 0.31
H 2.78 -0.27 -1.07
H 2.84 0.28 0.59
H 2.58 -1.44 0.26
H -2.60 -2.30 1.15

17
product, 2.4 kcal/mol relative to the reactant
C -0.96 1.18 -0.48
C 0.55 1.03 -0.43
C 1.08 -0.35 -0.17
C 2.57 -0.49 -0.27
C 0.31 -1.40 0.14
C -0.89 -1.82 0.35
O -1.89 -2.39 0.58
Br -3.88 -0.06 2.24
H -1.23 2.21 -0.70
H -1.39 0.54 -1.25
H -1.42 0.91 0.47
H 1.00 1.38 -1.36
H 0.97 1.69 0.35
H 2.89 -0.29 -1.29
H 3.06 0.25 0.37
H 2.89 -1.49 0.02
H -3.31 -1.16 1.54

Changing bonds at start, saddle and product (Å; atoms numbered as listed): C6-Br8 1.91, 2.69, 3.96; O7-H17 0.96, 1.03, 2.11; Br8-H17 2.62, 2.07, 1.42


CC(S)(BS)CP → CC(CP)B(S)S

17
reactant, positions in Å
C -0.33 -1.22 -1.09
C 0.35 -0.28 -0.11
S 2.00 -0.96 0.39
B 0.95 1.03 -0.74
S 0.93 2.58 0.16
C -0.44 -0.13 1.19
P -2.12 0.61 0.88
H -0.52 -2.19 -0.62
H -1.28 -0.80 -1.42
H 0.28 -1.38 -1.98
H 2.43 -1.25 -0.84
H 1.44 0.98 -1.82
H 1.67 3.28 -0.71
H -0.52 -1.09 1.69
H 0.08 0.55 1.87
H -2.52 0.64 2.23
H -2.81 -0.59 0.61

17
transition state, 31.2 kcal/mol above the reactant
C -0.19 -1.63 -0.62
C 0.04 -0.34 0.05
S 2.77 -0.32 -0.56
B 1.11 0.66 -0.48
S 1.21 2.25 0.55
C -0.85 -0.02 1.15
P -2.18 1.12 0.36
H 0.13 -2.42 0.07
H -1.26 -1.79 -0.80
H 0.38 -1.73 -1.54
H 2.86 -0.41 -1.89
H 0.73 0.83 -1.63
H 2.43 2.61 0.14
H -1.34 -0.88 1.61
H -0.36 0.63 1.87
H -2.92 1.19 1.55
H -2.96 0.05 -0.14

17
product, -24.9 kcal/mol relative to the reactant
C 0.35 -1.77 0.63
C -0.11 -0.56 -0.19
S 1.94 0.28 -2.04
B 1.14 0.39 -0.44
S 1.69 1.43 0.93
C -1.28 0.14 0.50
P -1.97 1.49 -0.56
H 0.67 -1.47 1.62
H -0.47 -2.49 0.74
H 1.19 -2.28 0.15
H 2.98 1.09 -1.82
H -0.46 -0.93 -1.16
H 2.74 1.99 0.33
H -2.05 -0.59 0.76
H -0.95 0.60 1.43
H -3.09 1.81 0.24
H -2.72 0.67 -1.43

Bond lengths, start to saddle to product (Å; atoms in order): C2-S3 1.86, 2.80, 2.88; B4-H12 1.19, 1.22, 2.19; C2-H12 2.38, 2.15, 1.10; S3-B4 2.51, 1.93, 1.79